Isomers by computed energy, eV (gas phase, no zero-point energy; best shapes found; ±0.02 eV)

isomer,energy
C=CCC(=C=S)C#N,0.00
C=C(C)SC#CC#N,0.45
C=CCSC#CC#N,0.55
N#CC#CSC1CC1,0.83
N#CC1=C(C2CC2)S1,1.36
N=C=C=C1SC12CC2,2.17